Addition, calculated barrier and reaction energy (gas phase, electronic energies; relative to separate molecules; closed-shell steps only; machine-learned potential, ±4 kJ/mol)

barrier, reaction energy in kJ/mol
BO.COS(=O)(=O)OC | CO[SH](=O)(OC)OBO | 136 | +28
N=CNC(F)Cl.O=CC1COC1 | O[C@H](N/C=N\[C@H](F)Cl)C1COC1 | 162 | -52
CN.COS(=O)(=O)OCC(F)(F)F | CNS(=O)(O)(OC)OCC(F)(F)F | 215 | +175
CO/C(Br)=C/O.O=CC12ON1C(=S)CS2 | CO[C@H](Br)[C@@H](O)C(=O)[C@]12ON1C(=S)CS2 | 192 | -118
C=CC(=S)C=S.CC1=C(N)NO1 | C[C@H](C(=S)C=S)[C@]1(C)ONC1=N | 66 | -161
CC(=N)SN.CC(P)OC=O | C=C(N[C@H](O)O[C@@H](C)P)SN | 198 | +38